Calculated reactions, lowest barriers found (gas phase, no zero-point energy; products apart, ions in contact; ±3 kJ/mol)

# C/C=C(\Cl)CCC1CNC1

| product | barrier (kJ/mol) | reaction energy (kJ/mol) | kind |
|---|---|---|---|
| C/C=C1/CCC2C[NH+]1C2.[Cl-] | 168 | -29 | loss of chloride |
| CC=C=CCC1CNC1.Cl | 279 | 130 | loss of hydrogen chloride |